Calculated start, saddle point and product (gas phase, no zero-point energy; machine-learned potential, ±6 kJ/mol)

CCC1(C)CNCNO1 → CCC(C)(O)CNC=N

Start (Å)
C 0.308 2.019 1.726
C -0.493 1.382 0.601
C 0.220 0.244 -0.123
C 1.587 0.652 -0.636
C -0.657 -0.298 -1.271
N -0.447 -1.718 -1.484
C -0.811 -2.449 -0.279
N -0.622 -1.695 0.964
O 0.499 -0.837 0.799
H 1.192 2.532 1.347
H 0.636 1.259 2.433
H -0.294 2.749 2.262
H -1.437 0.996 1.000
H -0.773 2.132 -0.145
H 2.004 -0.133 -1.267
H 1.514 1.568 -1.222
H 2.274 0.817 0.191
H -1.716 -0.143 -1.046
H -0.444 0.252 -2.186
H 0.533 -1.879 -1.673
H -0.217 -3.359 -0.235
H -1.869 -2.723 -0.307
H -1.423 -1.089 1.119

Saddle point (Å), 228 kJ/mol above the start
C 0.727 2.357 1.634
C -0.182 1.782 0.558
C 0.168 0.330 0.193
C 1.523 0.202 -0.501
C -0.986 -0.163 -0.785
N -0.852 -1.454 -1.396
C -0.609 -2.575 -0.489
N -1.574 -2.691 0.559
O 0.057 -0.485 1.273
H 1.756 2.445 1.288
H 0.716 1.721 2.518
H 0.392 3.351 1.928
H -1.215 1.789 0.910
H -0.138 2.395 -0.345
H 1.714 -0.832 -0.778
H 1.563 0.825 -1.396
H 2.318 0.518 0.172
H -1.902 -0.117 -0.197
H -1.044 0.587 -1.573
H -0.158 -1.438 -2.130
H 0.378 -2.537 -0.017
H -0.658 -3.495 -1.086
H -2.431 -2.237 0.232

Product (Å), -169 kJ/mol from the start
C 0.612 2.337 1.571
C -0.283 1.655 0.546
C 0.208 0.283 0.099
C 1.601 0.333 -0.509
C -0.796 -0.290 -0.907
N -0.512 -1.659 -1.290
C -1.166 -2.737 -0.731
N -1.836 -2.797 0.350
O 0.213 -0.535 1.267
H 1.586 2.584 1.152
H 0.764 1.690 2.432
H 0.158 3.265 1.915
H -1.282 1.522 0.967
H -0.390 2.286 -0.339
H 1.890 -0.657 -0.865
H 1.634 1.025 -1.351
H 2.328 0.652 0.234
H -1.796 -0.244 -0.469
H -0.798 0.330 -1.805
H -0.180 -1.805 -2.225
H 0.508 -1.414 1.011
H -1.045 -3.645 -1.317
H -1.849 -1.901 0.834

Changing bonds at start, saddle and product (Å; atoms numbered as listed): C7–H21 1.09, 1.09, 2.76; N8–O9 1.42, 2.84, 3.19; O9–H21 2.82, 2.45, 0.96